Lowest calculated barriers found (gas phase, electronic energies; relative to the pair in contact; products in contact; from a machine-learned potential, ±0.6 kcal/mol)

reaction, barrier, reaction energy (kcal/mol)
CC#C/C=C/C=O.C[S-]>>CSC(C)=C=C/C=C\[O-]  12.4  -12.5
CC#C/C=C/C=O.C[S-]>>C=S.CC#CC/C=C\[O-]  23.6  +17.6
CC#C/C=C/C=O.C[S-]>>CC#CC=C=C[O-].CS  26.8  +25.9
CC#C/C=C/C=O.C[S-]>>CC#CC(/C=C\[O-])CS  57.0  -2.7
CC#C/C=C/C=O.C[S-]>>CS/C=C/C=C=C(C)[O-]  74.1  -3.6
C[S-].O=C/C=C/CF>>CS.[O-]/C=C/C=C/F  9.7  +0.7
C[S-].O=C/C=C/CF>>C=CC(C=O)SC.[F-]  18.4  -12.1
C[S-].O=C/C=C/CF>>CSC(O)/[C-]=C/CF  43.8  +27.7
C[O-].O=C/C=C/Cc1ccccc1>>CO.[O-]C=C=CCc1ccccc1  5.7  +1.8